Easiest reactions found, calculated (gas phase, electronic energies; products apart; closed-shell steps only; from a machine-learned potential)

C=C(C)CC#CC(N)=O
  C=C(C)CC#CC(=N)O   energy change 46 ± 3 kJ/mol   activation energy 192 ± 3 kJ/mol  ([1,3] hydrogen shift)
  CC1=CC=C(C(N)=O)C1   energy change -161 ± 3 kJ/mol   activation energy 274 ± 3 kJ/mol
  C#CC.C=C=CC(N)=O   energy change 140 ± 3 kJ/mol   activation energy 288 ± 3 kJ/mol
  C#CCC(=C)C.N=C=O   energy change 66 ± 3 kJ/mol   activation energy 304 ± 3 kJ/mol  (loss of isocyanic acid)
  C=C(C)C/C=C1\OC1=N   energy change 136 ± 3 kJ/mol   activation energy 324 ± 3 kJ/mol
  CC1CC#CC(=O)NC1   energy change 42 ± 3 kJ/mol   activation energy 395 ± 3 kJ/mol
  CC1CC#CC(=N)OC1   energy change 121 ± 3 kJ/mol   activation energy 406 ± 3 kJ/mol


C#CC[Si](C)(C)C
  C=C=C[Si](C)(C)C   energy change -10 ± 2 kJ/mol   activation energy 209 ± 2 kJ/mol  ([1,3] shift of a group)
  C=C=C.C=[Si](C)C   energy change 232 ± 2 kJ/mol   activation energy 262 ± 2 kJ/mol
  C[Si](C)(C)C1C=C1   energy change 109 ± 2 kJ/mol   activation energy 336 ± 9 kJ/mol
  C#CC.C=[Si](C)C   energy change 226 ± 2 kJ/mol   activation energy 386 ± 2 kJ/mol


COc1ccc(C#CCO)cc1
  COc1ccc(/C=C/C=O)cc1   energy change -117 ± 2 kJ/mol   activation energy 291 ± 2 kJ/mol
  C#Cc1ccc(OC)cc1.C=O   energy change 84 ± 2 kJ/mol   activation energy 341 ± 9 kJ/mol  (loss of formaldehyde)


C#CCCC#CCCl
  C#CCC=C=C=C.Cl   energy change 105 ± 2 kJ/mol   activation energy 255 ± 2 kJ/mol  (loss of hydrogen chloride)